Computed reactant, transition state and product (gas phase, electronic energies; ±3 kJ/mol)

CC1CCCSB1C(Br)=C=O → CC1CCCSB(Br)C1=C=O

Reactant (Å):
C 0.983 1.100 -1.484
C 0.065 0.676 -0.330
C 0.854 0.751 0.981
C 0.158 0.088 2.159
C 0.196 -1.424 2.049
S -0.644 -2.080 0.572
B -0.633 -0.725 -0.587
C -1.416 -0.992 -1.878
Br -2.281 -2.641 -2.292
C -1.662 -0.063 -2.790
O -1.873 0.757 -3.576
H 1.475 2.045 -1.246
H 0.455 1.236 -2.425
H 1.762 0.354 -1.646
H -0.753 1.406 -0.264
H 1.826 0.268 0.837
H 1.063 1.798 1.208
H 0.649 0.371 3.092
H -0.880 0.426 2.225
H 1.227 -1.776 2.035
H -0.308 -1.895 2.891

Transition state (Å), 223 kJ/mol above it:
C 0.933 0.829 -1.708
C 0.017 0.529 -0.530
C 0.830 0.692 0.775
C 0.177 0.228 2.069
C 0.461 -1.235 2.340
S -0.055 -2.333 0.973
B -0.508 -1.183 -0.285
C -1.167 -0.837 -1.426
Br -3.029 -1.758 -3.138
C -1.963 -0.253 -2.396
O -2.088 0.863 -2.805
H 1.464 1.765 -1.521
H 0.380 0.934 -2.636
H 1.673 0.037 -1.825
H -0.819 1.224 -0.491
H 1.791 0.183 0.652
H 1.043 1.762 0.826
H 0.575 0.806 2.904
H -0.901 0.406 2.039
H 1.528 -1.391 2.497
H -0.072 -1.590 3.219

Product (Å), at -97 kJ/mol:
C 0.877 1.573 -1.607
C 0.010 0.911 -0.540
C 0.861 0.500 0.652
C 0.047 0.045 1.868
C 0.148 -1.442 2.132
S -0.672 -2.537 0.932
B -1.036 -1.679 -0.589
C -0.764 -0.281 -1.116
Br -2.006 -2.902 -1.772
C -1.315 -0.067 -2.313
O -1.771 0.168 -3.345
H 1.390 2.442 -1.194
H 0.286 1.912 -2.458
H 1.627 0.872 -1.974
H -0.715 1.648 -0.180
H 1.553 -0.288 0.342
H 1.474 1.361 0.923
H 0.404 0.557 2.762
H -1.002 0.325 1.746
H 1.194 -1.745 2.185
H -0.319 -1.696 3.083

Bond lengths, start to saddle to product (Å; atoms in order): C2–B7 1.59, 1.81, 2.79; C8–Br9 1.91, 2.69, 2.97; C2–C8 2.71, 2.02, 1.53; B7–Br9 3.05, 3.85, 1.96


C[C@H]([C@H](C)F)[C@H](C)C(=O)O → C=C[C@@H](C)[C@H](C)C(=O)O.F (loss of hydrogen fluoride)

Reactant (Å):
C 1.773 -2.034 -0.685
C 0.560 -1.147 -0.822
F 0.615 -0.529 -2.081
C 0.422 -0.063 0.241
C 1.614 0.887 0.235
C -0.905 0.682 0.055
C -1.110 1.824 1.056
C -2.071 -0.261 0.229
O -2.098 -1.223 0.955
O -3.141 0.119 -0.498
H 1.797 -2.486 0.305
H 1.737 -2.828 -1.427
H 2.687 -1.465 -0.836
H -0.341 -1.763 -0.828
H 0.372 -0.580 1.204
H 2.544 0.342 0.382
H 1.539 1.617 1.037
H 1.679 1.420 -0.714
H -0.957 1.087 -0.957
H -0.409 2.633 0.869
H -2.117 2.229 0.972
H -0.965 1.465 2.075
H -3.846 -0.507 -0.289

Transition state (Å), 244 kJ/mol above it:
C 1.881 -1.899 -0.745
C 0.631 -1.328 -0.467
F 0.717 -0.283 -2.189
C 0.379 -0.188 0.461
C 1.597 0.707 0.650
C -0.870 0.605 0.060
C -1.184 1.758 1.019
C -2.083 -0.291 0.008
O -2.184 -1.377 0.523
O -3.098 0.280 -0.666
H 2.752 -1.566 -0.202
H 1.893 -2.914 -1.116
H 1.676 -1.132 -1.733
H -0.244 -1.852 -0.825
H 0.153 -0.699 1.408
H 2.464 0.135 0.967
H 1.409 1.453 1.417
H 1.835 1.211 -0.286
H -0.712 0.997 -0.946
H -0.414 2.523 0.970
H -2.131 2.221 0.752
H -1.253 1.400 2.047
H -3.835 -0.341 -0.628

Product (Å), at 49 kJ/mol:
C 1.811 -1.810 -0.838
C 0.637 -1.499 -0.279
F 0.997 0.404 -2.775
C 0.368 -0.343 0.647
C 1.598 0.520 0.888
C -0.822 0.483 0.126
C -1.129 1.708 0.995
C -2.077 -0.358 0.083
O -2.295 -1.339 0.748
O -2.985 0.146 -0.776
H 2.708 -1.234 -0.655
H 1.903 -2.675 -1.479
H 1.102 -0.326 -2.211
H -0.215 -2.137 -0.485
H 0.046 -0.778 1.599
H 2.427 -0.089 1.243
H 1.402 1.276 1.645
H 1.911 1.025 -0.026
H -0.619 0.822 -0.892
H -0.329 2.439 0.922
H -2.051 2.184 0.667
H -1.242 1.416 2.039
H -3.767 -0.415 -0.704

Changing bonds at start, saddle and product (Å; atoms numbered as listed): C1–H13 1.09, 1.27, 2.14; C2–F3 1.40, 2.02, 3.16; F3–H13 2.59, 1.36, 0.93


C[C@H]1O[C@](C#CN)(SN)O1 → CC=O.NC#CC(=O)SN (retro-[2+2] cycloaddition)

Reactant (Å):
C -0.369 -2.608 -1.440
C -0.344 -2.005 -0.073
O 0.732 -1.084 0.136
C -0.256 -0.136 0.543
C -0.128 1.145 -0.111
C 0.009 2.239 -0.604
N 0.216 3.454 -1.148
S -0.392 0.056 2.353
N 0.990 0.933 2.755
O -1.329 -0.984 0.138
H -1.282 -3.187 -1.566
H 0.487 -3.270 -1.562
H -0.330 -1.820 -2.188
H -0.385 -2.751 0.726
H 0.241 3.466 -2.154
H -0.359 4.189 -0.771
H 1.000 1.845 2.319
H 1.834 0.428 2.525

Transition state (Å), 125 kJ/mol above it:
C -0.703 -2.823 -1.333
C -0.551 -2.029 -0.065
O 0.560 -1.048 -0.307
C 0.069 -0.001 0.343
C 0.437 1.243 -0.181
C 0.571 2.345 -0.679
N 0.783 3.532 -1.217
S -0.543 -0.032 1.988
N 0.522 0.998 2.829
O -1.565 -1.186 0.239
H -1.528 -3.521 -1.201
H 0.203 -3.382 -1.561
H -0.940 -2.149 -2.154
H -0.229 -2.655 0.781
H 0.983 3.587 -2.199
H 0.353 4.337 -0.799
H 0.422 1.976 2.597
H 1.491 0.717 2.796

Product (Å), at -67 kJ/mol:
C -1.580 -1.277 -1.850
C -1.892 -0.639 -0.534
O 1.121 -2.166 -0.026
C 1.090 -1.163 0.656
C 1.281 0.169 0.171
C 1.433 1.290 -0.269
N 1.682 2.503 -0.756
S 0.761 -1.324 2.397
N 0.616 0.228 3.022
O -2.346 0.475 -0.400
H -1.865 -2.329 -1.828
H -0.498 -1.257 -2.004
H -2.078 -0.753 -2.661
H -1.675 -1.269 0.350
H 1.633 2.617 -1.753
H 1.379 3.299 -0.223
H -0.184 0.728 2.661
H 1.455 0.781 2.928

Bond lengths, start to saddle to product (Å; atoms in order): C2–O3 1.43, 1.50, 3.41; C4–O10 1.43, 2.02, 3.95